[1,5] hydrogen shift, calculated (electronic energies, gas phase; closed-shell steps only; ±0.6 kcal/mol)

barrier, reaction energy in kcal/mol
- C/N=C\C(=C=S)OP(C)OC → C=N/C=C(\C=S)OP(C)OC: 19.4, -12.8
- CCNC(N=N)NN → CCNC([N-]N)[NH+]=N: 26.2, 25.7
- CC1=C(F)CC=N1 → CC1=NCC=C1F: 29.1, -4.5
- C=C=CC1=C(C)NC1 → C=C/C=C1/CN=C1C: 80.8, -20.0